Isomers, calculated energies in kJ/mol (gas phase, no zero-point energy; best shapes found; ±3 kJ/mol)

O=C1CCC(C2CC2)N1 < O=C1CC[C@@H]2CC[C@H]2N1 < CCC(N=C=O)C1CC1 < OC1=NC(C2CC2)CC1 < O[C@@]12CC[C@@H](N1)[C@H]1C[C@H]12 < OC1=CCC(C2CC2)N1 < N=C(CCC=O)C1CC1 < NC(CC=C=O)C1CC1
0, 26, 48, 50, 74, 115, 117, 151